Computed barriers and reaction energies (gas phase, electronic energies; reactants and products apart; from a machine-learned potential, ±2 kJ/mol)

reactant: C[c:2]1ccoc1[OH:3].O=CC(=O)C[OH:1]
product: C[CH:2]1C=COC1=[O:3].O=CC(=O)C[OH:1]
bonds: broken O1-H4, O3-H5; formed O1-H5, H4-C2
barrier: 108 kJ/mol
reaction energy: -41 kJ/mol

reactant: Cc1c(O)o[cH:4][cH:3]1.O=[CH:1]C(CO)=[O:2]
product: CC1=C(O)O[CH2:4][CH:3]1[O:2]C(CO)=[C:1]=O
bonds: broken C1-H5; formed O2-C3, H5-C4
barrier: 188 kJ/mol
reaction energy: 53 kJ/mol